Computed activation energies (gas phase, electronic energies; ±2 kJ/mol)

**S=C1C[C@@H](S)[C@@H](Cl)O1**
- O=CC(S)CC(=S)Cl: barrier 203 kJ/mol
- C=C(S)OC(Cl)C=S: barrier 244 kJ/mol
- Cl.S=C1COC(=S)C1: barrier 245 kJ/mol  (loss of hydrogen chloride)
- S[C@@]12C[C@@H](S1)[C@@H](Cl)O2: barrier 250 kJ/mol
- O[C@H](Cl)[C@H]1CC(=S)S1: barrier 256 kJ/mol
- SC1=C[C@@H](S)[C@@H](Cl)O1: barrier 278 kJ/mol  ([1,3] hydrogen shift)
- O=C(Cl)C(S)CC=S: barrier 319 kJ/mol


**NC1(F)OCCCC1=O**
- F.N=C1OCCCC1=O: barrier 171 kJ/mol  (loss of hydrogen fluoride)
- NC(=O)C(=O)CCCF: barrier 274 kJ/mol
- N=C(F)C(=O)CCCO: barrier 293 kJ/mol
- N/C(F)=C(\O)CCC=O: barrier 307 kJ/mol
- N/C(F)=C(/O)CCC=O: barrier 324 kJ/mol
- C=CCC(=O)C(N)(O)F: barrier 336 kJ/mol